Computed reactions, easiest found (gas phase, electronic energies; products apart; closed-shell steps only; machine-learned potential)

O[C@H]1SC(=C=C=S)[C@H]2O[C@@H]12
  O=C[C@@H]1O[C@@H]1C(=S)C=C=S   energy change 0.1 ± 0.7 kcal/mol, barrier 48.1 ± 0.8 kcal/mol
  O=C[C@@H]1O[C@@H]1C(S)=C=C=S   energy change 13.4 ± 0.7 kcal/mol, barrier 51.0 ± 2.2 kcal/mol

C=C/C(C)=C(\S)C(C)=N
  C/C=C(/C)C(=S)C(C)=N   energy change 0.2 ± 0.6 kcal/mol, barrier 28.7 ± 0.6 kcal/mol
  CC(=N)C1SCC=C1C   energy change -17.4 ± 0.6 kcal/mol, barrier 48.3 ± 0.6 kcal/mol
  CC(=N)C(=S)C1(C)CC1   energy change 6.7 ± 0.6 kcal/mol, barrier 52.7 ± 2.1 kcal/mol

C=NC1=CC(NC)C1=S
  C=NC(=C=S)/C=C/NC   energy change -0.6 ± 0.6 kcal/mol, barrier 21.9 ± 0.7 kcal/mol
  C=NC(=C=S)/C=C\NC   energy change -1.8 ± 0.6 kcal/mol, barrier 35.9 ± 0.7 kcal/mol
  C=N.C=NC1C=CC1=S   energy change 23.3 ± 0.6 kcal/mol, barrier 59.0 ± 0.7 kcal/mol
  C=NC1=C(S)C(NC)=C1   energy change 28.9 ± 0.6 kcal/mol, barrier 74.2 ± 0.7 kcal/mol
  C/N=C1/C=C(NC)C1=S   energy change -14.2 ± 0.6 kcal/mol, barrier 80.2 ± 0.7 kcal/mol

CC(C#CCl)/C=C/Cl
  CC1=CC(Cl)C(Cl)=C1   energy change -41.3 ± 0.6 kcal/mol, barrier 62.5 ± 0.6 kcal/mol
  C#CCl.CC=C=CCl   energy change 39.3 ± 0.6 kcal/mol, barrier 74.0 ± 0.6 kcal/mol
  C#CC(C)C#CCl.Cl   energy change 31.7 ± 0.6 kcal/mol, barrier 78.5 ± 0.6 kcal/mol